Isomers by computed energy, kcal/mol (electronic energies, gas phase; best shapes found; from a machine-learned potential, ±0.6 kcal/mol)

CC1CC(C#N)=CO1  0
N#C[C@@H]1C=CC[C@@H]1O  0
C[C@@H]1C[C@@H](C#N)C1=O  6
N#CC1C=CCOC1  8
C[C@@H]1C[C@]1(C#N)C=O  11
C=CCC(C#N)C=O  12
C=CCO/C=C/C#N  24

COP1O[SiH](C)C[BH-]1C#[O+]  0
CO/P=C1\OBC[SiH](C)O1  15
COP1BC[SiH](C)OC1=O  20
COPB1C[SiH](C)OC1=O  24
COP(BC[Si](C)=O)C=O  56
CO/P=B\C[SiH](C)OC=O  57

C[C@@H](O)[C@@]1(C)N[C@@H](CF)P1S  0
C[C@@H](O)[C@@](C)(NCCF)P=S  0
C[C@@H](O)[C@@H](C)N[C@@H](CF)P=S  3

C=C1NC[C@@H](N)O[C@@H]1C  0
C=C(NC)C(C)OC=N  10
C=C(NCC=N)C(C)O  14
C=NC(=C)C(C)OCN  21

C[C@H](C=O)[C@@H](C)F  0
C[C@@H](F)[C@@H](C)C=O  0
C/C(F)=C(\C)CO  10
C=C(CO)C(C)F  12
C[C@@H]1OC[C@@]1(C)F  16
C[C@@H](F)[C@]1(C)CO1  19
C[C@@]1(CO)C[C@H]1F  22

C/C(BO)=C1/OCN1C  0
C=[N+](C)/C([O-])=C(\C)BO  5
C[C@]1(BO)N2CO[C@]21C  15